Calculated reactions, lowest barriers found (electronic energies, gas phase; machine-learned potential, ±1.8 kJ/mol)

Start: N/N=C1/[C@@H]2O[C@H]12

| product | reaction energy (kJ/mol) | barrier (kJ/mol) |
|---|---|---|
| NN=C=CC=O | -251 | 80 |